Loss of methanol, calculated (gas phase, electronic energies; products apart; closed-shell steps only; ±0.03 eV)

barrier, reaction energy in eV
C=C(CS)C(C)(OC)PC>>C=C(CS)/C(C)=P/C.CO  2.46  0.48
CN/C(OC)=C(\C)CN>>CN=C=C(C)CN.CO  2.58  0.99
COC(C)(N)C(=O)C=O>>CC(=N)C(=O)C=O.CO  2.63  0.69
CON(C)C(=O)CN(C)O>>C=NC(=O)CN(C)O.CO  2.87  -0.39
CO[C@@]1(C)ONCS[C@@]1(C)F>>C=C1ONCSC1(C)F.CO  3.25  1.04
CC(C)C(C)(P)CO>>CC(=P)C(C)C.CO  3.70  0.92